Computed reactions, easiest found (electronic energies, gas phase; relative to separate molecules; ±2 kJ/mol)

reaction, barrier, reaction energy (kJ/mol)
C#[N+][O-].C=C/C=C\N>>N/C=C\C1CC=NO1,54,-184
C#[N+][O-].C=C/C=C\N>>N/C=C\C1C=NOC1,58,-180
C#[N+][O-].C=C/C=C\N>>C=C/C=C\N/C=N\O,79,-135
C#[N+][O-].C=C/C=C\N>>C=CC(C=N)/C=[NH+]/[O-],125,-79